Lowest calculated barriers found (electronic energies, gas phase; ±0.7 kcal/mol)

BC(O)=C=C=C([SiH3])C#C

| product | barrier (kcal/mol) | reaction energy (kcal/mol) |
|---|---|---|
| [OH+]=C1[BH2-]C=C=C([SiH3])C#C1 | 27.7 | 15.6 |
| BC(=O)C=C=C([SiH3])C#C | 49.8 | -8.8 |
| BC(O)=C=C=C1[SiH2]C1=C | 55.6 | 6.0 |